Computed reactions and their energies (electronic energies, gas phase; relative to the pair in contact; products in contact; ±3 kJ/mol)

reaction, reaction energy (kJ/mol)
C=[N+]([O-])[O-].c1ccoc1 -> C[N+](=O)[O-].[c-]1ccco1 | +114
C=[N+]([O-])[O-].c1ccoc1 -> C[N+](=O)[O-].[c-]1ccoc1 | +132
C=[N+]([O-])[O-].c1ccoc1 -> C=[N+]([O-])O/C=C/C=C\[O-] | +63